Loss of methanol, calculated barrier and reaction energy (gas phase, no zero-point energy; products apart; closed-shell steps only; from a machine-learned potential, ±0.5 kcal/mol)

(barrier, reaction energy; kcal/mol)
CC[C@@](O)(OC)[C@H](C)O | CCC(=O)C(C)O.CO | 49.0 | 11.9
CO[C@@H](O)[C@@H](O)C(=O)O | CO.O=CC(O)C(=O)O | 49.3 | 17.2
C#CC(N)(OC)ON=C=C | C#CC(=N)ON=C=C.CO | 54.9 | 12.2
C=C(CCC)N(C)OC | C=NC(=C)CCC.CO | 55.2 | -16.4
COC(C)(C)C[SiH2]C | C=C(C)C[SiH2]C.CO | 64.3 | 16.6
CC[C@@](O)(OC)[C@H](C)O | CC/C(O)=C(/C)O.CO | 74.0 | 26.1
CO/C(C)=C(/C)C(C)(C)CO | C=C=C(C)C(C)(C)CO.CO | 77.7 | 28.1
CCNC(=O)/N=C(\C)OC | C=C=NC(=O)NCC.CO | 83.1 | 42.9
COC(F)C1CC1 | CO.FC=C1CC1 | 86.6 | 37.8
CNCC(C)CO | C=CCNC.CO | 89.9 | 28.0